Loss of propene: 6 computed examples (gas phase, no zero-point energy; products apart; closed-shell steps only; ±0.6 kcal/mol)

(barrier, reaction energy; kcal/mol)
- CCCP(C)C=O → C/P=C/O.C=CC: 55, 33
- C=C(C)C(O)COCC → C=CC.CCOCC=O: 94, 19
- CCCC#CC(C)C → C#CCCC.C=CC: 109, 28
- CC1C[BH-]1[NH+](C)C(C)PN → C=CC.CBNC(C)PN: 70, -22
- C=N/C=C(\CCC)N=C → C=CC.C=NC=C=NC: 59, 35
- CC(C)N/C(C#CN)=C/F → C=CC.N=C(C#CN)CF: 55, 15